Calculated reactions, lowest barriers found (gas phase, electronic energies; products apart, ions in contact; closed-shell steps only; machine-learned potential)

reaction, reaction energy, barrier (kJ/mol)
O=CCC(Br)Br>>C=CBr.O=CBr  79 ± 2  217 ± 2
O=CCC(Br)Br>>Br.O=C/C=C\Br  70 ± 2  237 ± 2
O=CCC(Br)Br>>O/C=C/C(Br)Br  27 ± 2  279 ± 2
O=CCC(Br)Br>>O=CC(Br)CBr  -8 ± 2  314 ± 2
O=CCC(Br)Br>>OC1CC1(Br)Br  85 ± 2  356 ± 9
SCC(Br)Cc1ccccc1>>Br.S/C=C/Cc1ccccc1  92 ± 3  231 ± 3
SCC(Br)Cc1ccccc1>>Br[C@H]1CS[C@@]2(C=CC=CC2)C1  72 ± 3  251 ± 3
SCC(Br)Cc1ccccc1>>Br[C@H]1CS[C@]2(C=CC=CC2)C1  71 ± 3  257 ± 9
SCC(Br)Cc1ccccc1>>Br[C@H]1CS[C@@H]2C=CC=C[C@H]2C1  63 ± 3  288 ± 9
SCC(Br)Cc1ccccc1>>BrCCc1ccccc1.C=S  121 ± 3  354 ± 3
SCC(Br)Cc1ccccc1>>S[C@H]1[C@H](Br)CC2=CCC=C[C@H]21  79 ± 3  401 ± 9
CN(C)C(Br)C[Si](C)(C)C>>CNC.C[Si](C)(C)/C=C\Br  129 ± 3  300 ± 3
CN(C)C(Br)C[Si](C)(C)C>>CC(Br)N(C)C[Si](C)(C)C  15 ± 3  389 ± 3
CN(C)C(Br)C[Si](C)(C)C>>C=C(Br)N(C)C.C[SiH](C)C  162 ± 3  392 ± 3
FC(F)CC(Br)Br>>Br.FC(F)/C=C\Br  89 ± 2  257 ± 2
FC(F)CC(Br)Br>>F.F/C=C\C(Br)Br  93 ± 2  292 ± 2
FC(F)CC(Br)Br>>F.F/C=C/C(Br)Br  95 ± 2  293 ± 2
FC(F)CC(Br)Br>>FC(F)C(Br)CBr  -4 ± 2  340 ± 2
FC(F)CC(Br)Br>>F.FC1CC1(Br)Br  146 ± 2  397 ± 2
FC(F)CC(Br)Br>>FCC(F)C(Br)Br  45 ± 2  448 ± 2
FC(F)CC(Br)Br>>C=CF.FC(Br)Br  157 ± 2  503 ± 2
CC(Br)CN>>CCC=[NH2+].[Br-]  31 ± 2  206 ± 2
CC(Br)CN>>Br.C=CCN  105 ± 2  216 ± 1
CC(Br)CN>>Br.C/C=C/N  79 ± 2  220 ± 2
CC(Br)CN>>CCC(N)Br  -17 ± 1  223 ± 2
CC(Br)CN>>Br.C/C=C\N  77 ± 2  223 ± 2
CC(Br)CN>>NCCCBr  12 ± 1  276 ± 2
CC(Br)CN>>C[C-](Br)C[NH3+]  267 ± 2  282 ± 1
CC(Br)CN>>C=N.CCBr  103 ± 1  447 ± 2
FCCC([SiH3])Br>>FCCC[SiH2]Br  -149 ± 2  211 ± 2
FCCC([SiH3])Br>>Br.FC/C=C/[SiH3]  88 ± 2  235 ± 2
FCCC([SiH3])Br>>Br.FC/C=C\[SiH3]  92 ± 2  241 ± 2
FCCC([SiH3])Br>>C=CC([SiH3])Br.F  55 ± 2  267 ± 2
FCCC([SiH3])Br>>CCC(Br)[SiH2]F  -221 ± 2  295 ± 2
FCCC([SiH3])Br>>FCC([SiH3])CBr  7 ± 2  316 ± 2
FCCC([SiH3])Br>>C=C[SiH3].FCBr  119 ± 2  332 ± 2